Computed reactions, easiest found (gas phase, electronic energies; products apart; from a machine-learned potential)

C=C[C@@H]1NC(=O)[C@@H]1C#N

| product | reaction energy (kJ/mol) | barrier (kJ/mol) | kind |
|---|---|---|---|
| C=C/C=C\C#N.N=C=O | 9 ± 3 | 193 ± 3 | retro-[2+2] cycloaddition |
| O=C1C=C=NC/C=C/N1 | 138 ± 3 | 198 ± 3 | [3,3] sigmatropic shift |
| C=CC=N.N#CC=C=O | 130 ± 3 | 211 ± 9 | retro-[2+2] cycloaddition |
| N#C/C=C1/NC=CCO1 | 12 ± 3 | 226 ± 3 | [3,3] sigmatropic shift |
| C=C[C@@H]1N=C(O)[C@@H]1C#N | 66 ± 3 | 273 ± 3 | [1,3] hydrogen shift |
| C=CC(N)C(=C=O)C#N | 58 ± 3 | 324 ± 3 |  |

C=C[C@@H]1NC(=O)[C@H]1[C@@H]1CO1

| product | reaction energy (kJ/mol) | barrier (kJ/mol) | kind |
|---|---|---|---|
| C=C/C=C/C1CO1.N=C=O | 24 ± 3 | 193 ± 3 | retro-[2+2] cycloaddition |
| C1=CN/C(=C\C2CO2)OC1 | 33 ± 3 | 242 ± 3 | [3,3] sigmatropic shift |
| C/C=C/NC(=O)/C=C1\CO1 | -4 ± 3 | 307 ± 3 |  |
| C=C[C@@H](C[C@@H]1CO1)N=C=O | -30 ± 3 | 405 ± 3 |  |
| C=C[C@H]1[C@H]([C@@H]2CO2)N1C=O | 84 ± 3 | 413 ± 9 |  |

C#CC[C@@H]1C(=O)N[C@@H]1C(F)F

| product | reaction energy (kJ/mol) | barrier (kJ/mol) | kind |
|---|---|---|---|
| C#CC/C=C([O-])/[NH+]=C\C(F)F | 198 ± 3 | 222 ± 3 | ring opening |
| C#CC/C=C\C(F)F.N=C=O | 50 ± 3 | 239 ± 3 | retro-[2+2] cycloaddition |
| C#CC[C@@H]1C(O)=N[C@@H]1C(F)F | 64 ± 3 | 270 ± 3 | [1,3] hydrogen shift |
| C#CCC=C=O.N=CC(F)F | 164 ± 3 | 290 ± 3 | retro-[2+2] cycloaddition |
| O=C1C2=CN[C@H](C(F)F)[C@@H]1C2 | 123 ± 3 | 330 ± 3 |  |
| C#CC[C@H]1[C@@H](C(F)F)N1C=O | 97 ± 3 | 406 ± 3 |  |
| FC(F)[C@H]1N[C@@H]2OC=C=C[C@H]21 | 247 ± 3 | 417 ± 3 |  |
| C#CCCC(N=C=O)C(F)F | -37 ± 3 | 421 ± 3 |  |

O=C1NCC1F

| product | reaction energy (kJ/mol) | barrier (kJ/mol) | kind |
|---|---|---|---|
| C=[NH+]/C([O-])=C/F | 155 ± 2 | 210 ± 2 | ring opening |
| C=CF.N=C=O | 23 ± 2 | 231 ± 2 | retro-[2+2] cycloaddition |
| C=[NH+]/C([O-])=C\F | 154 ± 2 | 253 ± 9 | ring opening |
| OC1=NCC1F | 61 ± 2 | 267 ± 2 | [1,3] hydrogen shift |
| C=N.O=C=CF | 215 ± 2 | 282 ± 2 | retro-[2+2] cycloaddition |
| F.O=C1C=CN1 | 101 ± 2 | 333 ± 2 | loss of hydrogen fluoride |
| NCC(F)=C=O | 106 ± 2 | 349 ± 2 |  |
| OC1=C(F)CN1 | 140 ± 2 | 394 ± 2 | [1,3] hydrogen shift |
| O=CN1CC1F | 76 ± 2 | 396 ± 9 |  |

C[C@@H]1NC(=O)[C@@H]1F

| product | reaction energy (kJ/mol) | barrier (kJ/mol) | kind |
|---|---|---|---|
| C/C=C\F.N=C=O | 30 ± 2 | 215 ± 2 | retro-[2+2] cycloaddition |
| CC=N.O=C=CF | 205 ± 2 | 264 ± 2 | retro-[2+2] cycloaddition |
| C[C@@H]1N=C(O)[C@@H]1F | 60 ± 2 | 265 ± 2 | [1,3] hydrogen shift |
| CC(N)C(F)=C=O | 112 ± 2 | 350 ± 2 |  |
| CC1NC(O)=C1F | 139 ± 2 | 391 ± 2 | [1,3] hydrogen shift |
| CC(=N)C(F)C=O | 34 ± 2 | 404 ± 2 |  |

NC[C@@H]1C(=O)N[C@H]1c1cccs1

| product | reaction energy (kJ/mol) | barrier (kJ/mol) | kind |
|---|---|---|---|
| N=C=O.NC/C=C/c1cccs1 | 43 ± 4 | 184 ± 4 | retro-[2+2] cycloaddition |
| N=Cc1cccs1.NCC=C=O | 155 ± 4 | 261 ± 4 | retro-[2+2] cycloaddition |
| NC/C=C1\NC=C2SC=CC2O1 | 129 ± 4 | 288 ± 4 | [3,3] sigmatropic shift |